Isomers by computed energy, kcal/mol (electronic energies, gas phase; best shapes found)

C=CC(C)C(=N)OCC  0.0
C/C=C\C=C(/N)OCC  5.8 ± 0.6
C/C=C/C=C(/N)OCC  8.0 ± 0.6
CCO[C@]1(N)C=C[C@@H]1C  22.3 ± 0.6
CCO[C@]12N[C@H]1C[C@@H]2C  32.2 ± 0.6

CNC1(N)C=C(C)CS1  0.0
C/N=C(N)/C=C(/C)CS  5.0 ± 0.6
CNC(=[NH2+])/C=C(/C)C[S-]  13.6 ± 0.6
C[N-]/C(N)=C\C(C)C=[SH+]  65.1 ± 2.1

O=C(O)C1=CCC1  0.0
CCC(=C=O)C=O  0.2 ± 0.3
O=C=CCCC=O  8.2 ± 0.3
O=CC1=CCC1O  23.3 ± 0.3
O=C=C1CCC1O  23.8 ± 0.3
O=CCCC#CO  38.6 ± 0.3

C=NC(C)CC(=S)NC  0.0
CNC1CC(C)=NCS1  1.0 ± 0.6
C=C1CC(NC)SCN1  9.6 ± 0.6
CN/C=C/C(C)=N\CS  15.6 ± 0.6
C/N=C/C/C(C)=N\CS  16.3 ± 0.6